Isomers by computed energy, eV (electronic energies, gas phase; best shapes found; machine-learned potential, ±0.02 eV)

| isomer | energy |
|---|---|
| CO[Si@@H](C)[C@H]1CS1 | 0.00 |
| C=C(OC)S[SiH2]C | 1.02 |
| COC1([SiH2]C)CS1 | 1.71 |
| COCC(=S)[SiH2]C | 1.86 |
| CO/C(CS)=[SiH]/C | 2.77 |